Computed reactions, easiest found (gas phase, no zero-point energy; reactants and products apart)

Reactions of C/C=C(\F)N=O.O=C=C(N=O)N1C=NO1

| product | barrier (kcal/mol) | reaction energy (kcal/mol) | kind |
|---|---|---|---|
| C[C@H]1C(=O)[C@@](N=O)(N2C=NO2)ON=C1F | 23.9 ± 1.1 | -43.9 ± 1.1 | [4+2] cycloaddition |


Reactions of C=CON(C(C)=S)C(C)O

| product | barrier (kcal/mol) | reaction energy (kcal/mol) | kind |
|---|---|---|---|
| C/C(=N\C(C)O)SCC=O | 28.2 ± 0.7 | -40.0 ± 0.7 | [3,3] sigmatropic shift |
| C/C(=N/C(C)O)SCC=O | 33.5 ± 2.1 | -38.5 ± 0.7 | [3,3] sigmatropic shift |
| C=CO.C=CO/N=C(\C)S | 41.7 ± 0.7 | 25.8 ± 0.7 |  |
| CC(=S)N1O[C@H](C)O[C@@H]1C | 58.2 ± 0.7 | -15.7 ± 0.7 |  |
| C=CON(C(=C)S)C(C)O | 63.7 ± 0.7 | 19.7 ± 0.7 | [1,3] hydrogen shift |


Reactions of CC(CCF)SC(=O)F

| product | barrier (kcal/mol) | reaction energy (kcal/mol) | kind |
|---|---|---|---|
| C/C=C/CF.OC(F)=S | 52.7 ± 0.6 | 34.4 ± 0.6 |  |
| C=CCCF.OC(F)=S | 54.1 ± 0.6 | 35.9 ± 0.6 |  |
| CC(CCF)C(=O)SF | 62.0 ± 0.6 | 23.9 ± 0.6 |  |
| C=CC(C)SC(=O)F.F | 63.3 ± 0.6 | 13.2 ± 0.6 | loss of hydrogen fluoride |
| C=CCCF.O=C(F)S | 67.9 ± 0.6 | 27.5 ± 0.6 |  |
| CC(F)CCF.O=C=S | 72.4 ± 0.6 | -0.4 ± 0.6 |  |
| C[C@H]1S[C@](O)(F)[C@@H]1CF | 99.2 ± 0.7 | 15.7 ± 0.6 |  |